Lowest calculated barriers found (gas phase, no zero-point energy; products apart)

Reactions of O=C1N=C(CBr)C1F

| product | reaction energy (kcal/mol) | barrier (kcal/mol) |
|---|---|---|
| O=C=N/C(=C/F)CBr | -19.6 ± 0.6 | 23.4 ± 0.6 |
| N#CCBr.O=C=CF | +24.8 ± 0.6 | 45.7 ± 0.6 |
| FC1N=C1CBr.[C-]#[O+] | +17.0 ± 0.6 | 65.8 ± 2.1 |
| O=C1N/C(=C\Br)C1F | -7.5 ± 0.6 | 79.0 ± 0.6 |
| OC1=N/C(=C/Br)C1F | +9.5 ± 0.6 | 94.1 ± 0.6 |

Reactions of C=C(CC)C(=O)C(=O)O

| product | reaction energy (kcal/mol) | barrier (kcal/mol) |
|---|---|---|
| C=C(CC)C1(O)OC1=O | +28.3 ± 0.4 | 30.9 ± 0.4 |
| CCC(C)=C=O.O=C=O | -6.0 ± 0.4 | 54.0 ± 0.4 |

Reactions of O=C=COCCS

| product | reaction energy (kcal/mol) | barrier (kcal/mol) |
|---|---|---|
| OC1=COCCS1 | -21.2 ± 0.5 | 35.9 ± 0.5 |
| O=C1COCCS1 | -36.3 ± 0.5 | 37.1 ± 0.6 |
| C=C.O=CC(=O)S | -9.5 ± 0.5 | 43.1 ± 0.5 |
| [O-]/C=C/OCC=[SH+] | +38.6 ± 2.1 | 50.6 ± 2.1 |
| C=CS.O=CC=O | +1.2 ± 0.5 | 50.8 ± 0.5 |
| C#CO.O=CCS | +26.3 ± 0.5 | 68.7 ± 0.5 |
| C=COC=C=O.S | +18.6 ± 0.5 | 78.1 ± 2.1 |
| C=S.COC=C=O | +30.3 ± 0.5 | 84.1 ± 0.5 |